Computed reactant, transition state and product (electronic energies, gas phase; from a machine-learned potential, ±0.6 kcal/mol)

CSOC1(C)[C@H](C)[C@H]1C → C=CC(C)C(C)=O.CS (loss of methanethiol)

Start (Å)
C -2.202 -1.291 -2.371
S -0.527 -0.662 -2.333
O -0.069 -1.120 -0.800
C -0.034 -0.069 0.153
C -1.389 0.454 0.529
C 1.060 -0.258 1.158
C 0.884 0.055 2.619
C 1.168 0.834 0.115
C 2.190 0.737 -0.985
H -2.539 -1.159 -3.400
H -2.208 -2.350 -2.128
H -2.860 -0.742 -1.704
H -1.310 1.209 1.306
H -2.023 -0.355 0.894
H -1.865 0.915 -0.336
H 1.673 -1.125 0.941
H 1.854 0.204 3.095
H 0.374 -0.753 3.143
H 0.307 0.967 2.764
H 0.976 1.836 0.483
H 3.166 1.065 -0.629
H 2.285 -0.292 -1.330
H 1.914 1.355 -1.839

Saddle point (Å), 42 kcal/mol above the start
C -2.211 -0.962 -2.731
S -0.623 -0.119 -2.745
O -0.150 -1.090 -0.715
C -0.145 -0.362 0.306
C -1.362 0.447 0.649
C 1.104 -0.376 1.195
C 0.886 -0.221 2.682
C 1.451 0.805 0.414
C 2.156 0.737 -0.889
H -2.365 -1.472 -3.679
H -2.174 -1.707 -1.936
H -3.029 -0.272 -2.541
H -1.201 1.142 1.468
H -2.172 -0.232 0.915
H -1.664 0.995 -0.246
H 1.691 -1.251 0.937
H 1.849 -0.182 3.189
H 0.321 -1.062 3.082
H 0.351 0.696 2.918
H 1.091 1.763 0.767
H 3.106 1.271 -0.837
H 2.349 -0.294 -1.177
H 1.562 1.201 -1.682

Product (Å), -15 kcal/mol from the start
C -1.980 -0.805 -2.891
S -0.781 0.551 -2.844
O -1.012 -1.575 0.260
C -0.562 -0.531 0.681
C -1.443 0.669 0.910
C 0.924 -0.405 0.997
C 1.126 -0.390 2.517
C 1.531 0.810 0.360
C 2.513 0.759 -0.537
H -1.709 -1.538 -3.645
H -2.066 -1.275 -1.916
H -2.935 -0.360 -3.164
H -1.183 1.193 1.828
H -2.482 0.356 0.933
H -1.300 1.358 0.075
H 1.391 -1.299 0.584
H 2.191 -0.403 2.743
H 0.662 -1.260 2.981
H 0.702 0.509 2.963
H 1.145 1.775 0.675
H 2.935 1.656 -0.967
H 2.918 -0.191 -0.864
H 0.238 -0.150 -2.337

Bond lengths, start to saddle to product (Å; atoms in order): S2–O3 1.66, 2.30, 3.77; C4–C8 1.50, 1.98, 2.51; C9–H23 1.09, 1.09, 3.04; S2–H23 3.20, 2.77, 1.34


C=C(C)CC#CCBr → Br.C=C=C=CC(=C)C (loss of hydrogen bromide)

Start (Å)
C -1.977 -1.768 0.549
C -1.389 -0.757 -0.091
C -1.924 0.641 -0.076
C -0.127 -0.977 -0.892
C 1.002 -0.201 -0.374
C 1.918 0.444 0.074
C 3.019 1.204 0.620
Br 3.219 2.931 -0.278
H -1.567 -2.768 0.517
H -2.881 -1.618 1.122
H -2.187 0.959 -1.087
H -1.170 1.338 0.294
H -2.809 0.717 0.550
H -0.299 -0.681 -1.931
H 0.134 -2.035 -0.895
H 2.868 1.440 1.668
H 3.969 0.698 0.490

Saddle point (Å), 54 kcal/mol above the start
C -1.737 -1.073 1.058
C -1.301 -0.410 -0.014
C -2.083 0.667 -0.701
C 0.034 -0.688 -0.618
C 1.109 -1.105 0.147
C 2.205 -0.832 0.678
C 3.053 0.212 0.776
Br 1.619 2.047 -0.765
H -1.144 -1.849 1.521
H -2.706 -0.857 1.484
H -2.193 0.449 -1.765
H -1.556 1.619 -0.625
H -3.072 0.773 -0.262
H 0.653 0.450 -0.723
H 0.013 -1.025 -1.653
H 3.016 0.879 1.626
H 3.887 0.311 0.095

Product (Å), +21 kcal/mol from the start
C -1.486 -0.118 1.135
C -1.269 -0.127 -0.187
C -2.323 0.269 -1.179
C 0.027 -0.511 -0.762
C 1.136 -0.740 -0.066
C 2.184 -0.930 0.613
C 3.286 -1.121 1.320
Br 0.729 3.178 -0.664
H -0.711 -0.406 1.832
H -2.445 0.177 1.537
H -2.510 -0.540 -1.887
H -1.998 1.137 -1.755
H -3.256 0.514 -0.680
H 0.864 1.790 -0.390
H 0.077 -0.598 -1.842
H 3.278 -1.016 2.395
H 4.215 -1.389 0.838

Changing bonds at start, saddle and product (Å; atoms numbered as listed): C4–H14 1.09, 1.30, 2.48; C7–Br8 1.96, 2.79, 5.38; Br8–H14 5.31, 1.87, 1.42